Lowest calculated barriers found (electronic energies, gas phase; products apart; from a machine-learned potential, ±0.8 kcal/mol)

C=C(C)OC(/C=C/F)=C(\[SiH3])S

| product | barrier (kcal/mol) | reaction energy (kcal/mol) | kind |
|---|---|---|---|
| C=C(C)O/C(=C/CF)C([SiH3])=S | 30 | 4 | [1,5] hydrogen shift |
| CC(=O)CC(F)C=C=C([SiH3])S | 46 | -6 | [3,3] sigmatropic shift |
| C=CC.O=C(/C=C/F)C(=[SiH2])S | 62 | 29 | loss of propene |